[R][SiH2]Cl with dimethylborane: calculated barriers for 6 substituents R (gas phase, electronic energies; reactants and products apart; lowest routes found; from a machine-learned potential, ±1.9 kJ/mol)

R = isopropenyl: C=C(C)[SiH2]Cl.CBC → C=C(C)[SiH3].CB(C)Cl

R,barrier / kJ/mol,reaction energy / kJ/mol
methyl,79,-3
methylthio,58,-2
isopropenyl,74,-3
bromo,71,-9
dimethylamino,60,+14
amino,58,+10